Lowest calculated barriers found (gas phase, electronic energies; products apart; closed-shell steps only; ±2 kJ/mol)

Start: CC#CC(N)NCN
→ CC#CC=N.NCN: energy change 59 kJ/mol; activation energy 235 kJ/mol
→ C=NC(N)C#CC.N: energy change 59 kJ/mol; activation energy 239 kJ/mol
→ CC#C/C=N/CN.N: energy change 44 kJ/mol; activation energy 256 kJ/mol
→ C=C=C=CNCN.N: energy change 81 kJ/mol; activation energy 267 kJ/mol

Start: C=C(Br)CC(F)NC
→ C=C(Br)C/C=N\C.F: energy change 72 kJ/mol; activation energy 164 kJ/mol
→ C=C(Br)C/C=N/C.F: energy change 58 kJ/mol; activation energy 170 kJ/mol
→ C=C(Br)/C=C/NC.F: energy change 48 kJ/mol; activation energy 171 kJ/mol
→ Br.C=C=CC(F)NC: energy change 139 kJ/mol; activation energy 284 kJ/mol
→ Br.C#CCC(F)NC: energy change 133 kJ/mol; activation energy 288 kJ/mol
→ C/N=C/F.C=C(C)Br: energy change 79 kJ/mol; activation energy 446 kJ/mol